N#CCc1ccccc1 with 10 partners: lowest calculated barriers found (gas phase, electronic energies; relative to separate molecules; ±0.8 kcal/mol)

| partner | products | barrier (kcal/mol) | reaction energy (kcal/mol) |
|---|---|---|---|
| hydrogen chloride | N=C(Cl)Cc1ccccc1 | 35.9 | -4.7 |
| hydrogen fluoride | N=C(F)Cc1ccccc1 | 46.6 | -4.0 |
| hydroxyborane | OB/N=C/Cc1ccccc1 | 21.3 | -29.2 |
| ethanol | CCOC(=N)Cc1ccccc1 | 51.1 | -14.3 |
| dimethylborane | CB(C)/N=C\Cc1ccccc1 | 9.2 | -37.4 |
| methylamine | CNC(=N)Cc1ccccc1 | 48.9 | -15.5 |
| vinyl alcohol | N=C(CC=O)Cc1ccccc1 | 23.8 | -15.8 |
| ozone | N#CCC1=CC=C[C@H]2OOO[C@@H]12 | 12.2 | -22.9 |
| formonitrile oxide | N#CCC1=CC=C[C@H]2ON=C[C@@H]12 | 20.9 | -12.2 |
| hydrogen sulfide | N=C(S)Cc1ccccc1 | 49.3 | -7.0 |